Calculated barriers (gas phase, no zero-point energy; relative to separate molecules; closed-shell steps only; from a machine-learned potential)

reaction, barrier (kcal/mol)
C=CC(PO)C(C)(C)Cl -> C/C=C\C(C)(C)Cl.O=P | 37 ± 1
C=CC(PO)C(C)(C)Cl -> C=CC(PO)=C(C)C.Cl | 51 ± 1
C=CC(PO)C(C)(C)Cl -> C=CC(C)(C)C(Cl)PO | 52 ± 1
C=CC(PO)C(C)(C)Cl -> C=CC(PO)C(=C)C.Cl | 53 ± 1
C=CC(PO)C(C)(C)Cl -> C[C@@H]1[C@H](C(C)(C)Cl)P1O | 59 ± 2
C=CC(PO)C(C)(C)Cl -> C/C=C/PO.C=C(C)Cl | 62 ± 1
C=CC(PO)C(C)(C)Cl -> C=CCC(C)(C)Cl.O=P | 74 ± 1
F/C(Br)=C\S.N#CC1(O)NO1 -> N=C([C@@](F)(Br)C=S)[C@@]1(O)NO1 | 30 ± 1
F/C(Br)=C\S.N#CC1(O)NO1 -> N=C([C@@](F)(Br)C=S)[C@]1(O)NO1 | 33 ± 1
F/C(Br)=C\S.N#CC1(O)NO1 -> O[C@@]1(/C=N/[C@](F)(Br)C=S)NO1 | 36 ± 1
F/C(Br)=C\S.N#CC1(O)NO1 -> N=C(S/C=C(\F)Br)C1(O)NO1 | 46 ± 1
F/C(Br)=C\S.N#CC1(O)NO1 -> N#C[C@@]1(O)ON1[C@@](F)(Br)CS | 57 ± 1
CNC(=O)[C@@H]1ON1[C@@](C)(P)Cl -> CC(P)(Cl)N=C=O.CNC=O | 38 ± 2
CNC(=O)[C@@H]1ON1[C@@](C)(P)Cl -> CN[C@@H]1OP[C@@](C)(Cl)N2O[C@@H]12 | 72 ± 1
C=CCOC=O.CC(C)CNN -> CC(C)CNNCCCOC=O | 49 ± 1
NSC[C@@H](O)[C@H](N)NO -> NSC[C@@H](O)[C@H](N)[NH2+][O-] | 53 ± 1
NSC[C@@H](O)[C@H](N)NO -> N.NSCC(O)/C=N/O | 60 ± 1
NSC[C@@H](O)[C@H](N)NO -> NSC[C@@H](O)[C@H]([NH3+])[N-]O | 63 ± 1
NSC[C@@H](O)[C@H](N)NO -> N=C(N)C(O)CSN.O | 67 ± 1
NSC[C@@H](O)[C@H](N)NO -> NS/C=C\C(N)NO.O | 73 ± 1
CCC(OCOC#N)C(C)=O -> CC/C=C(\C)O.N#COC=O | 57 ± 1
CCC(OCOC#N)C(C)=O -> C=C(O)C(CC)OCOC#N | 71 ± 1
CCC(OCOC#N)C(C)=O -> C.CCC(=C=O)OCOC#N | 90 ± 1
C=C/C(CF)=C(/C)CC -> C/C=C(C)\C(=C/C)CF | 40 ± 1
C=C/C(CF)=C(/C)CC -> C=CC(=C)C(=C)CC.F | 60 ± 1
C=C/C(CF)=C(/C)CC -> C=CC(=C)/C(C)=C/C.F | 68 ± 1
CC[C@@H](F)[C@](C)(CC)OC -> C=C(CC)C(F)CC.CO | 67 ± 1
CC[C@@H](F)[C@](C)(CC)OC -> C/C=C(/C)C(F)CC.CO | 70 ± 1
CC[C@@H](F)[C@](C)(CC)OC -> CC/C(C)=C(\F)CC.CO | 74 ± 1
CC[C@@H](F)[C@](C)(CC)OC -> CCC(C)(CC)C(F)OC | 105 ± 1
CC[C@@H](F)[C@](C)(CC)OC -> C/C=C(/C)OC.CCCF | 111 ± 1